Loss of water, calculated (gas phase, electronic energies; closed-shell steps only; from a machine-learned potential)

(barrier; kcal/mol)
O=C(O)C(CO)CCCl | C=C(CCCl)C(=O)O.O | 61.2 ± 0.7
N#CC(CCC(=O)O)C(=O)O | N#CC(=C=O)CCC(=O)O.O | 78.9 ± 0.8
CN(C)CCC(=O)O | CN(C)CC=C=O.O | 79.7 ± 0.6
O=CC(CCCO)C(=O)O | C=CCC(C=O)C(=O)O.O | 70.4 ± 0.4
CC(=O)C(CCCl)C(=O)O | CC(=O)C(=C=O)CCCl.O | 75.8 ± 0.7
C#C[C@](C)(Cl)[C@](C)(O)P | C#CC(C)(Cl)C(C)=P.O | 53.7 ± 0.6
CC(C)(O)C(C)(O)CN | C=C(C)C(C)(O)CN.O | 71.5 ± 0.6
CP(C)C[C@H](C(=O)O)[C@@H]1CO1 | CP(C)CC(=C=O)C1CO1.O | 80.7 ± 0.8
C=CCC(C(=O)O)C(F)F | C=CCC(=C=O)C(F)F.O | 81.9 ± 0.7
COCC(O)C(=O)O | COCC(O)=C=O.O | 81.9 ± 0.4
C=C(C)CC(O)(OC)C(C)C | C=C(C)/C=C(/OC)C(C)C.O | 69.8 ± 0.4
CCNCCC(C)O | C=CCCNCC.O | 74.6 ± 0.6
COCC(C)C(=O)O | COCC(C)=C=O.O | 79.9 ± 0.3
N#CCC(CC(=O)O)C(=O)O | N#CCC(=C=O)CC(=O)O.O | 84.1 ± 0.8
CN[C@H](O)[C@@]1(Cl)C=CN1 | C/N=C/C1(Cl)C=CN1.O | 60.1 ± 0.7
CCCC(C(=O)O)c1ccco1 | CCCC(=C=O)c1ccco1.O | 81.3 ± 0.5
CC(=O)NC(C)C(=O)O | CC1=NC(C)C(=O)O1.O | 62.7 ± 0.6
O=C(O)CC(CCCO)C(=O)O | O.O=C=C(CCCO)CC(=O)O | 82.9 ± 0.5
C=C=C([SiH3])C(C)(C)O | C#CC([SiH3])=C(C)C.O | 67.1 ± 0.6
N#CCC(C[SiH3])C(=O)O | N#CCC(=C=O)C[SiH3].O | 81.5 ± 0.6
O=C(O)C(CC(F)(F)F)B(O)O | O.O=C=C(CC(F)(F)F)B(O)O | 74.1 ± 0.8
OC(O)O/C=C/C(F)[SiH3] | O.O=CO/C=C/C(F)[SiH3] | 43.3 ± 0.6
CC(C)=C(C)OC(F)C(=O)O | CC(C)=C(C)OC(F)=C=O.O | 86.7 ± 0.8
C=C(C)CCC(=O)O | C=C(C)CC=C=O.O | 79.5 ± 0.3
COC1C=C(N(C)O)C1 | C=NC1=CC(OC)C1.O | 63.0 ± 0.6